Computed barriers for different R in [R]C(C)F (electronic energies, gas phase; closed-shell steps only; lowest routes found; machine-learned potential, ±0.4 kcal/mol)

R = cyanomethyl: CC(F)CC#N → N#CCCCF

| R | barrier (kcal/mol) | reaction energy (kcal/mol) |
|---|---|---|
| cyclopropyl | 85.3 | +4.3 |
| aminomethyl | 86.0 | +4.5 |
| acetyl | 90.8 | +1.9 |
| hydroxy | 94.3 | +12.0 |
| cyanomethyl | 94.6 | +2.8 |
| trifluoromethyl | 100.6 | +0.5 |